[R]C#N with dimethylborane (addition): computed barriers for 14 substituents R (gas phase, electronic energies; relative to separate molecules; lowest routes found; from a machine-learned potential)

R = benzyl: CBC.N#CCc1ccccc1 → CB(C)/N=C\Cc1ccccc1

| R | barrier (kJ/mol) | reaction energy (kJ/mol) |
|---|---|---|
| trifluoromethoxy | 32 ± 3 | -252 ± 3 |
| isopropyl | 38 ± 2 | -148 ± 2 |
| benzyl | 38 ± 4 | -156 ± 4 |
| hydroxymethyl | 39 ± 2 | -157 ± 2 |
| methylthio | 39 ± 2 | -171 ± 2 |
| 2-thienyl | 39 ± 3 | -163 ± 3 |
| 2-furyl | 39 ± 3 | -171 ± 3 |
| 4-fluorophenyl | 40 ± 4 | -162 ± 4 |
| allyl | 43 ± 2 | -147 ± 2 |
| isopropenyl | 43 ± 2 | -150 ± 2 |
| 4-pyridyl | 44 ± 3 | -166 ± 3 |
| H | 51 ± 1 | -153 ± 1 |
| trimethylsilyl | 51 ± 3 | -98 ± 3 |
| propynyl | 55 ± 2 | -146 ± 2 |